Calculated reactions, lowest barriers found (electronic energies, gas phase; products apart; from a machine-learned potential)

reaction, barrier, reaction energy (kJ/mol)
C=CCC1CC(=O)OC1=O>>C=CCOC1=CCC(=O)O1  224 ± 2  134 ± 2
C=CCC1CC(=O)OC1=O>>O=C1C[C@@H]2C[C@@H](CC2=O)O1  255 ± 2  -13 ± 2
C=CCC1CC(=O)OC1=O>>O=C1C[C@@H]2C=CC[C@]2(O)O1  317 ± 2  -10 ± 2
C=CCC1CC(=O)OC1=O>>O=C1OC2=CC1CCCO2  332 ± 2  199 ± 2
C=CCC1CC(=O)OC1=O>>C=C/C=C/CC(=O)OC=O  387 ± 2  103 ± 2
NC(=O)C(S)(Cl)Br>>Br.NC(=O)C(=S)Cl  160 ± 2  40 ± 2
NC(=O)C(S)(Cl)Br>>N/C([O-])=C(/Br)[SH+]Cl  173 ± 2  116 ± 2
NC(=O)C(S)(Cl)Br>>Cl.NC(=O)C(=S)Br  174 ± 2  34 ± 2
NC(=O)C(S)(Cl)Br>>N=C(O)C(S)(Cl)Br  206 ± 2  56 ± 2
NC(=O)C(S)(Cl)Br>>Cl.O=C1NC1(S)Br  240 ± 2  197 ± 2
N=C/C(Br)=N\C1CO1>>BrC1=CNOCC=N1  194 ± 9  73 ± 2
CNC(C)(C)S>>C[NH2+]C(C)(C)[S-]  122 ± 2  75 ± 2
CNC(C)(C)S>>C=C(C)S.CN  289 ± 2  85 ± 2